[1,6] hydrogen shift, calculated (gas phase, no zero-point energy; closed-shell steps only; machine-learned potential)

barrier, reaction energy in kcal/mol
CC#C/N=C\NN>>CC=C=N/C=[NH+]\[NH-]  37.9 ± 0.5  10.6 ± 0.5
FC1=CCC=C=N1>>FC1=N[C]CC=C1  39.8 ± 0.5  9.4 ± 2.1
FC1=CCC=C=N1>>FC1=N[C]C=CC1  45.8 ± 0.5  5.7 ± 0.5
C=C(C=O)C(=O)C(CS)NC>>C=[NH+]C(CS)/C([O-])=C(/C)C=O  54.6 ± 0.8  29.5 ± 0.8
C=CN(C)C#CC(C)Br>>C/C=[N+](/C)[C-]=C=C(C)Br  60.8 ± 0.7  28.8 ± 0.7
O=N/C(Br)=C(\O)BNS>>O/N=C(Br)/C(O)=[BH-]\N=[SH+]  63.6 ± 0.6  22.6 ± 0.7